Calculated barriers (gas phase, no zero-point energy; closed-shell steps only; from a machine-learned potential)

CCO[C@@]1(C)N[C@H]1O
1. CC(=N)C=O.CCO; barrier 39 ± 1 kcal/mol
2. CCOC(C)(N)C=O; barrier 58 ± 2 kcal/mol
3. CCOC1(C)C=N1.O; barrier 62 ± 1 kcal/mol
4. CC1=NC1O.CCO; barrier 62 ± 1 kcal/mol

C[C@@]12CC[C@@H](N1)C(Cl)=C2S
1. C=C.Cc1[nH]cc(Cl)c1S; barrier 38 ± 1 kcal/mol
2. C[C@@]12CC[C@@H](N1)[C@@H](Cl)C2=S; barrier 55 ± 1 kcal/mol
3. CC1(/C(S)=C/Cl)CCC=N1; barrier 64 ± 1 kcal/mol
4. C=C[C@H]1NC(C)=C(S)[C@@H]1Cl; barrier 77 ± 1 kcal/mol
5. C=C1CCC(N)C(Cl)=C1S; barrier 80 ± 1 kcal/mol

C/C=C(\O)C1CCC1=C=O
1. C/C=C1\OC(=O)[C@@H]2CC[C@H]12; barrier 57 ± 1 kcal/mol
2. C=C/C(O)=C/CCC=C=O; barrier 67 ± 2 kcal/mol
3. C/C=C(\O)C1=CCC1.[C-]#[O+]; barrier 69 ± 1 kcal/mol

CC(S)SCO
1. CC([S-])[SH+]CO; barrier 40 ± 1 kcal/mol
2. CC=S.OCS; barrier 40 ± 1 kcal/mol
3. C=O.CC=S.S; barrier 51 ± 1 kcal/mol
4. C=O.CC(S)S; barrier 55 ± 1 kcal/mol
5. C=CSCO.S; barrier 59 ± 1 kcal/mol
6. C=S.CC(O)S; barrier 70 ± 2 kcal/mol